Hydrogen shift, calculated (gas phase, electronic energies; closed-shell steps only; machine-learned potential, ±2 kJ/mol)

barrier, reaction energy in kJ/mol
B[C@@H]1/C(=C/C)ON(C)[C@@H]1O | [BH2-]=C1/C(=C/C)O[NH+](C)C1O | 188 | 72
NCC1CSCC1=S | NCC1=C([S-])C[SH+]C1 | 227 | 184
NC1=NC=C=NC1 | NC1=NCC#[N+][CH-]1 | 234 | 41
C[C@@H]1C[Si@H](N)CN1C | CC1C[Si-](N)C[NH+]1C | 252 | 212
FC(=S)C1=NOCS1 | FC(=S)C1[N-]OC=[S+]1 | 293 | 160
C[C@@H]1C[Si@@H](C)[C@@H](F)N1 | C[C@@H]1[CH-][Si@@H](C)[C@@H](F)[NH2+]1 | 294 | 257
FC(=S)C1=NOCS1 | F/C([S-])=C1/NOC=[S+]1 | 294 | 164
CC1(C)NCC1S | CC1(C)[NH2+]C[C-]1S | 308 | 240
CN1CC[SiH](C)C1=S | C[NH+]1CC[Si](C)=C1[S-] | 344 | 216
CCCC(CO)c1ccc(N)cc1 | CCCC(CO)C1=CCC(=N)C=C1 | 346 | 119
C=CC(CO)Cc1ccc(N)cc1 | C=CC(CO)CC1=CCC(=N)C=C1 | 347 | 118
N#CCCC(CO)c1ccc(N)cc1 | N#CCCC(CO)C1=CCC(=N)C=C1 | 349 | 119